Loss of formaldehyde, calculated (gas phase, no zero-point energy; products apart; closed-shell steps only)

(reaction energy; kJ/mol)
C=C=C(CO)N(N)CC>>C=O.CC#CN(N)CC  +92 ± 3
COOC(C=S)(N=O)SCO>>C=O.COOC(S)(C=S)N=O  +82 ± 3
COC#CC1(OC)CO1>>C=O.COC=C=C1CO1  +57 ± 2
CCC(CO)(CNS)NC>>C=O.CCC(CNS)NC  +89 ± 3
C#CC(C)(C#CC)CO>>C=C=C(C)C#CC.C=O  +66 ± 2
C[C@@H](O)[C@@H](C)OCN>>C=O.C[C@@H](N)[C@@H](C)O  +60 ± 2
C=C(CO)/N=C/Br>>C=C=NCBr.C=O  +124 ± 2
OC[C@@]1(C=S)C[C@@H]2C[C@@H]2S1>>C=O.S=C[C@@H]1C[C@@H]2C[C@@H]2S1  +98 ± 3
C=C[C@@](C)(CO)C[C@H]1CS1>>C=C[C@H](C)C[C@H]1CS1.C=O  +93 ± 3
OCC(F)(/C=C/F)CF>>C=O.FC/C=C(\F)CF  +95 ± 3
CC=C=C1N(CO)CC1(C)C>>C/C=C\C1=NCC1(C)C.C=O  +15 ± 3
OCC(F)(/C=C/F)CF>>C=O.FC/C=C(/F)CF  +104 ± 3
COCC(C)(C)C(C)C>>C=O.CC(C)C(C)(C)C  +38 ± 2
C#C[C@@H]1C(=C)[C@@H]1OC>>C#CC1C=C1C.C=O  +71 ± 1
CO/C(CC(=N)OS)=N\N>>C=O.N=C(C/C=N/N)OS  +70 ± 3